Loss of acetaldehyde: 9 computed examples (gas phase, no zero-point energy; products apart; closed-shell steps only; from a machine-learned potential)

(reaction energy, barrier; kJ/mol)
C=CC(O)(CO)C(C)=O | C=CC(=O)CO.CC=O | +62 ± 2 | 392 ± 2
CCC/C=C/OCC | C=CCCC.CC=O | +34 ± 1 | 426 ± 2
CCO[C@@H](C#N)[C@@H](C)N | CC(N)C=C=N.CC=O | +127 ± 3 | 263 ± 3
C=NC(Cl)=C=COCC | C#CC(Cl)N=C.CC=O | +51 ± 3 | 234 ± 3
CCONC#CCOC | CC=O.COCC=C=N | -186 ± 3 | 104 ± 3
C=NC(C)OC/N=C(\C)Cl | C=NC(C)(Cl)N=C.CC=O | +47 ± 3 | 179 ± 3
C#CC(C)(COC)OCC | C=C=C(C)COC.CC=O | +5 ± 2 | 189 ± 2
CC(O)NCNN | CC=O.NCNN | +49 ± 2 | 171 ± 2
C[C@@H](O)[C@]1(N)C=CN1C | CC=O.CN1CC=C1N | +52 ± 3 | 234 ± 3